Computed reactions, easiest found (gas phase, no zero-point energy; products apart; from a machine-learned potential)

Reactant: CCC(OC)/C(C)=C(/C)OC
Product: C=O.CC/C=C(/C)C(C)OC
Barrier: 211 ± 2 kJ/mol
Reaction energy: 38 ± 2 kJ/mol

Reactant: C#CNC#CC(=C)[SiH3]
Product: C=C1C#CN[C]C[SiH2]1
Barrier: 190 ± 2 kJ/mol
Reaction energy: 15 ± 2 kJ/mol

Reactant: C#CNC#CC(=C)[SiH3]
Product: C=C([SiH3])C1=C=[NH+][C-]=C1
Barrier: 268 ± 9 kJ/mol
Reaction energy: 93 ± 9 kJ/mol